Computed reactions, easiest found (electronic energies, gas phase)

Reactant: O=CC(=S)C1=NCC1
Product: C=NC(=C)C(=S)C=O
Barrier: 34 ± 1 kcal/mol
Reaction energy: -3 ± 1 kcal/mol

Reactant: O=CC(=S)C1=NCC1
Product: O=C1S/C1=C1\CCN1
Barrier: 42 ± 2 kcal/mol
Reaction energy: 4 ± 1 kcal/mol

Reactant: O=CC(=S)C1=NCC1
Product: O=C=C([S-])C1=[NH+]CC1
Barrier: 42 ± 2 kcal/mol
Reaction energy: 0 ± 1 kcal/mol

Reactant: O=CC(=S)C1=NCC1
Product: O=C/C(S)=C1\CC=N1
Barrier: 63 ± 1 kcal/mol
Reaction energy: -2 ± 1 kcal/mol